Computed reactions, easiest found (electronic energies, gas phase; reactants and products apart; closed-shell steps only)

# C=C1[C@H](C=O)[C@]12CBCS2
→ O=C/C=C1/CC12CBCS2: ΔE = -3.6 ± 0.7 kcal/mol; barrier 27.5 ± 2.1 kcal/mol  ([1,3] shift of a group)
→ C=C(/C=C/O)C1=CBCS1: ΔE = -27.8 ± 0.7 kcal/mol; barrier 35.8 ± 0.7 kcal/mol
→ C=C1/C(=C/O)C12CBCS2: ΔE = +14.1 ± 0.7 kcal/mol; barrier 68.6 ± 0.7 kcal/mol  ([1,3] hydrogen shift)

# C=C(CS)OC.C=CCC(N)O
→ CO/C(=C/S)CCCCC(N)O: ΔE = -23.7 ± 0.8 kcal/mol; barrier 38.5 ± 0.8 kcal/mol  (addition)

# C=CC(C=C)=C(F)Br
→ C=CC1=CCC1(F)Br: ΔE = -0.6 ± 0.6 kcal/mol; barrier 41.0 ± 0.6 kcal/mol  (ring closure (ring of 4))
→ C#C.CC=C=C(F)Br: ΔE = +56.8 ± 0.6 kcal/mol; barrier 85.1 ± 0.6 kcal/mol  (loss of acetylene)
→ F/C(Br)=C1\C=CCC1: ΔE = -20.3 ± 0.6 kcal/mol; barrier 102.7 ± 0.6 kcal/mol

# CCC(C)/N=C/CCS
→ C=CNC(C)CC.C=S: ΔE = +30.7 ± 0.6 kcal/mol; barrier 32.0 ± 0.6 kcal/mol
→ C/C=N/CCCS.C=C: ΔE = +26.8 ± 0.6 kcal/mol; barrier 58.8 ± 0.6 kcal/mol  (loss of ethylene)
→ CCC(C)N/C=C/CS: ΔE = +3.5 ± 0.6 kcal/mol; barrier 68.8 ± 0.6 kcal/mol  ([1,3] hydrogen shift)
→ C=CCC.N=CCCS: ΔE = +23.3 ± 0.6 kcal/mol; barrier 70.8 ± 0.6 kcal/mol

# C=C1C[C@H]1[C@H](O)NC
→ C=C1CC1C=O.CN: ΔE = +12.2 ± 0.6 kcal/mol; barrier 39.0 ± 0.6 kcal/mol  (loss of methylamine)
→ CC1=CC1.CNC=O: ΔE = +11.2 ± 0.6 kcal/mol; barrier 50.4 ± 0.6 kcal/mol
→ C=C1CC1/C=N/C.O: ΔE = +8.9 ± 0.6 kcal/mol; barrier 52.7 ± 0.6 kcal/mol  (loss of water)
→ C=C1CC1/C=N\C.O: ΔE = +12.2 ± 0.6 kcal/mol; barrier 54.1 ± 0.6 kcal/mol  (loss of water)
→ C=C1C/C1=C/NC.O: ΔE = +19.3 ± 0.6 kcal/mol; barrier 58.2 ± 0.6 kcal/mol  (loss of water)
→ C/N=C\O.CC1=CC1: ΔE = +26.3 ± 0.6 kcal/mol; barrier 62.8 ± 0.6 kcal/mol
→ CN1[C@@H](O)[C@@H]2C[C@@]21C: ΔE = -5.7 ± 0.6 kcal/mol; barrier 68.7 ± 0.6 kcal/mol
→ C/N=C\O.C=C1CC1: ΔE = +14.8 ± 0.6 kcal/mol; barrier 99.3 ± 0.6 kcal/mol

# C/N=N\C(CC=N)(OC)PC
→ C=CNN(C)/N=C(\OC)PC: ΔE = +13.6 ± 0.8 kcal/mol; barrier 52.1 ± 0.9 kcal/mol  ([3,3] sigmatropic shift)
→ C/N=N\C(CC=N)=P/C.CO: ΔE = +15.1 ± 0.8 kcal/mol; barrier 60.3 ± 0.8 kcal/mol  (loss of methanol)

# CC1C[S+]([BH2-]C(C)(C)C)C1C
→ CC(C)C(C)SBC(C)(C)C: ΔE = -31.9 ± 0.8 kcal/mol; barrier 57.0 ± 0.8 kcal/mol

# C=N/C(=N\C(=S)BN)NO
→ NBC/N=C(\N=C=S)NO: ΔE = -14.9 ± 0.7 kcal/mol; barrier 22.5 ± 0.7 kcal/mol  ([1,5] shift of a group)